Isomers, calculated energies in kJ/mol (electronic energies, gas phase; best shapes found; from a machine-learned potential, ±3 kJ/mol)

isomer,energy
CCC1(F)CCPS1,0
CC/C(F)=C\CSP,108
C=CC(F)(CC)SP,112
C[C@H]1CC[C@@]1(F)SP,115

isomer,energy
CBS[C@@]1(C)C[C@H](C)O1,0
C[BH-]1CC(=S)CC(C)[OH+]1,7
CBCC(=S)OC(C)C,22
CB/C=C(/S)CC(C)O,46
CBCC(=S)CC(C)O,57
C=C(S)C[BH-](C)/[O+]=C/C,66
CBC/C(S)=C/C(C)O,75
CBC[C@]1(S)C[C@H](C)O1,92

isomer,energy
CC(CC(=N)O)NCN,0
CC(/C=C(/N)O)NCN,32
CC(/[C-]=C(/N)O)[NH2+]CN,302

isomer,energy
CC1=C(P)CCC1(F)Br,0
C=C1P[C@](C)(F)[C@@]1(C)Br,64
C=C(F)C(C)(Br)C(C)=P,100
C=C(F)C(C)(Br)C(=C)P,109